Loss of hydrogen fluoride, calculated barrier and reaction energy (electronic energies, gas phase; products apart; closed-shell steps only; machine-learned potential, ±0.5 kcal/mol)

(barrier, reaction energy; kcal/mol)
CCCC(F)N=O | CC/C=C/N=O.F | 67.5 | 9.7
C[C@](O)(F)[C@@H](O)C=O | C=C(O)C(O)C=O.F | 54.6 | 21.6
CCC(N)=C=CF | C#C/C(N)=C\C.F | 49.9 | 9.4
CCS[C@](C)(F)C[C@H](C)CC | CCS/C(C)=C\C(C)CC.F | 62.7 | 11.8
CCC(C)(F)C=N | C/C=C(/C)C=N.F | 61.1 | 12.6
CC(=O)CC(C)(F)S | CC(=O)/C=C(/C)S.F | 56.8 | 7.8